Lowest calculated barriers found (electronic energies, gas phase; reactants and products apart; from a machine-learned potential)

Reactant: C#CCc1ccccn1.C#N
Product: C#CCC1=N[C@@H]2C=C[C@H]1C=N2
Barrier: 38.7 ± 0.8 kcal/mol
Reaction energy: 14.7 ± 0.8 kcal/mol

Reactant: C#CCc1ccccn1.C#N
Product: C#CC[C@@]12C=C[C@@H](C=N1)N=C2
Barrier: 39.8 ± 0.8 kcal/mol
Reaction energy: 16.0 ± 0.8 kcal/mol

Reactant: C#CCc1ccccn1.C#N
Product: C#C/C=C1\N=CC=CC1C=N
Barrier: 48.9 ± 0.8 kcal/mol
Reaction energy: 19.7 ± 0.8 kcal/mol

Reactant: C1CN1N1CS1.CN1SC1=O
Product: CN=C=O.S=S1CN1N1CC1
Barrier: 26.2 ± 2.2 kcal/mol
Reaction energy: -28.6 ± 0.8 kcal/mol